Loss of hydrogen sulfide: 6 computed examples (gas phase, no zero-point energy; closed-shell steps only; machine-learned potential)

(barrier; kcal/mol)
- CCCC(C)C(=N)S → CCCC(C)C#N.S: 53.6 ± 0.6
- CP([C@@H](Cl)CN)[C@@H](F)NCS → C=N[C@H](F)P(C)[C@@H](Cl)CN.S: 54.5 ± 0.8
- O=C(S)CC(=O)OC(F)(F)F → O=C=CC(=O)OC(F)(F)F.S: 60.4 ± 0.8
- CCCCC(O)S → CCC/C=C/O.S: 61.8 ± 0.5
- CCC(S)(Cl)[SiH](N)N → C/C=C(\Cl)[SiH](N)N.S: 67.5 ± 2.1
- C=C(S)[C@@](C)(S)[C@H](Cl)OC → C#C[C@@](C)(S)[C@H](Cl)OC.S: 85.5 ± 0.8